Computed reactions and their energies (electronic energies, gas phase; products apart; closed-shell steps only; machine-learned potential)

**CO[C@@H]1[C@H]2CCC[C@H]21**
1. [CH2-]/[O+]=C\C1CCCC1; ΔE = 39.7 ± 0.3 kcal/mol

---

**C#C[C@](C=O)(SCCl)[C@@H](C)O**
1. C#C/C(=C/O)SCCl.CC=O; ΔE = 12.8 ± 0.8 kcal/mol  (loss of acetaldehyde)
2. C=C=C(C=O)SCCl.CC=O; ΔE = 7.2 ± 0.8 kcal/mol  (loss of acetaldehyde)
3. C=C=C(C=O)C(C)O.S=CCl; ΔE = 10.8 ± 0.8 kcal/mol
4. C#C/C(=C/O)SCCl.C=CO; ΔE = 22.1 ± 0.8 kcal/mol
5. C#C[C@]1(SCCl)[C@@H](C)O[C@@H]1O; ΔE = 9.0 ± 0.8 kcal/mol
6. C=S.CC(O)C(=C=CCl)C=O; ΔE = 19.0 ± 0.8 kcal/mol

---

**C=C1CCOC1=N**
1. C=C(C#N)CCO; ΔE = 4.3 ± 0.5 kcal/mol
2. C=CC(=C)C(=N)O; ΔE = 5.9 ± 0.5 kcal/mol
3. C=C(C=N)CC=O; ΔE = 10.8 ± 0.5 kcal/mol
4. CC(=C=N)CC=O; ΔE = 19.6 ± 0.5 kcal/mol
5. C=CCCOC#N; ΔE = 21.9 ± 0.5 kcal/mol

---

**CC(C)(Cl)C(N)O**
1. CC(C)(Cl)C=O.N; ΔE = 13.8 ± 0.5 kcal/mol  (loss of ammonia)
2. C=C(C)C(N)O.Cl; ΔE = 23.6 ± 0.5 kcal/mol  (loss of hydrogen chloride)
3. CC(C)=C(N)O.Cl; ΔE = 19.3 ± 0.5 kcal/mol  (loss of hydrogen chloride)
4. CC(C)(Cl)C=N.O; ΔE = 15.8 ± 0.5 kcal/mol  (loss of water)
5. C[C@H](CCl)[C@@H](N)O; ΔE = 6.2 ± 0.5 kcal/mol
6. CC(C)Cl.NC=O; ΔE = 3.5 ± 0.5 kcal/mol
7. CC(C)(Cl)C(N)=O.[H][H]; ΔE = 10.6 ± 0.5 kcal/mol  (loss of hydrogen)